[4+2] cycloaddition, calculated reaction energy and barrier (gas phase, no zero-point energy; relative to separate molecules; from a machine-learned potential)

reaction energy, barrier in kJ/mol
C=C=NNSC.CC(=N)N=S | CSN/N=C1/CSN=C(C)N1 | -334 ± 9 | 15 ± 9
C=C(CC)N=O.OB1C=CCO1 | CCC1=NO[C@H]2COB(O)[C@H]2C1 | -178 ± 4 | 63 ± 4
C1=C(N2CN2)C1.C=C(P)C1=CC1 | PC1=C2C[C@H]2[C@@H]2C[C@]2(N2CN2)C1 | -314 ± 4 | 67 ± 4
C=C/C=C/SC.CC1=CC1(O)S | CS[C@H]1C=CC[C@@H]2[C@@]1(C)[C@]2(O)S | -237 ± 4 | 94 ± 4
C#C/C=C(\N)F.ONC/C=C/Br | N[C@]1(F)C=C=C[C@H](Br)[C@H]1CNO | -62 ± 4 | 123 ± 4
C=CSCCC.N=C(F)N=C=S | CCCSC1CNC(F)=NC1=S | -131 ± 4 | 146 ± 4